CC(=O)Nc1ccco1 with 7 partners: lowest computed barriers found (electronic energies, gas phase; relative to separate molecules; machine-learned potential, ±0.8 kcal/mol)

| partner | products | barrier (kcal/mol) | reaction energy (kcal/mol) |
|---|---|---|---|
| borane | BC1C=C(NC(C)=O)OC1 | 3.0 | -10.1 |
| phosphaethene | CPC1C=CO/C1=N\C(C)=O | 17.9 | -17.9 |
| vinyl alcohol | CC(O)(CC=O)Nc1ccco1 | 26.3 | -7.1 |
| formic acid | CC(=O)NC1(OC=O)C=CCO1 | 26.4 | 0.0 |
| hydrogen chloride | CC(=O)N[C@H]1OC=C[C@@H]1Cl | 32.6 | -0.8 |
| isoprene | CC(=O)/N=C1\C=CC(CC=C(C)C)O1 | 32.9 | -16.6 |
| methyl vinyl ether | CO[C@H](C)[C@H]1C=CO/C1=N\C(C)=O | 34.8 | -11.4 |